Retro-[2+2] cycloaddition: 6 computed examples (gas phase, no zero-point energy; products apart; closed-shell steps only; from a machine-learned potential)

(reaction energy, barrier; eV)
C=C1CC(O)(OS)O1 | C=C(O)OS.C=C=O | 0.91 ± 0.02 | 1.80 ± 0.03
C=C1CC12OCO2 | C=C1CC1=O.C=O | 0.17 ± 0.01 | 1.88 ± 0.02
C[C@]1(N)CO[C@]1(C)Br | C=C(C)N.CC(=O)Br | -0.24 ± 0.02 | 2.53 ± 0.02
C=C[C@]1(F)CO[C@H]1F | C=CC(=C)F.O=CF | -0.32 ± 0.02 | 2.55 ± 0.02
CCC(C)(C)C1CCO1 | C=C.CCC(C)(C)C=O | 0.26 ± 0.02 | 2.77 ± 0.02
C[C@H]1CC[C@@H]1C(C)(C)O | C/C=C/C(C)(C)O.C=C | 1.02 ± 0.02 | 3.00 ± 0.09